Calculated reactions, lowest barriers found (electronic energies, gas phase; products apart; from a machine-learned potential, ±0.6 kcal/mol)

reactant: C=CC(CN)CO
product: C/C=C/CN.C=O
barrier: 44.8 kcal/mol
reaction energy: +17.5 kcal/mol

reactant: C=CC(CN)CO
product: C/C=C/CO.C=N
barrier: 50.2 kcal/mol
reaction energy: +20.5 kcal/mol

reactant: C=CC(CN)CO
product: C[C@@H]1OC[C@H]1CN
barrier: 67.6 kcal/mol
reaction energy: +5.3 kcal/mol

reactant: C=CC(CN)CO
product: C=CC(=C)CN.O
barrier: 69.5 kcal/mol
reaction energy: +7.4 kcal/mol

reactant: C=CC(CN)CO
product: C[C@@H]1OC[C@@H]1CN
barrier: 69.9 kcal/mol
reaction energy: +6.2 kcal/mol

reactant: C=CC(CN)CO
product: NCC1CCOC1
barrier: 75.8 kcal/mol
reaction energy: -8.9 kcal/mol

reactant: C=CC(CN)CO
product: C=CCCN.C=O
barrier: 92.0 kcal/mol
reaction energy: +19.0 kcal/mol

* * *

reactant: O=C(O)CC(CO)B(O)O
product: OCC1CC(O)(O)OB1O
barrier: 48.8 kcal/mol
reaction energy: +14.3 kcal/mol

reactant: O=C(O)CC(CO)B(O)O
product: OB(O)C1COC(O)(O)C1
barrier: 49.7 kcal/mol
reaction energy: +10.2 kcal/mol

reactant: O=C(O)CC(CO)B(O)O
product: O.O=C1CC(B(O)O)CO1
barrier: 51.9 kcal/mol
reaction energy: +9.1 kcal/mol

reactant: O=C(O)CC(CO)B(O)O
product: C=C(CC(=O)O)B(O)O.O
barrier: 68.1 kcal/mol
reaction energy: +12.8 kcal/mol

reactant: O=C(O)CC(CO)B(O)O
product: CC(CO)B(O)O.O=C=O
barrier: 76.5 kcal/mol
reaction energy: -3.2 kcal/mol

reactant: O=C(O)CC(CO)B(O)O
product: OCC(C=C(O)O)B(O)O
barrier: 87.2 kcal/mol
reaction energy: +26.5 kcal/mol

reactant: O=C(O)CC(CO)B(O)O
product: C=O.O=C(O)CCB(O)O
barrier: 94.7 kcal/mol
reaction energy: +21.9 kcal/mol